Computed reactions, easiest found (electronic energies, gas phase; products apart; closed-shell steps only)

reaction, reaction energy, barrier (eV)
CC=C=NCN(C)N -> C=N/C=C\C.C=NN | 0.26 ± 0.02 | 1.62 ± 0.03
CC=C=NCN(C)N -> CCC1=NCN(C)N1 | -1.37 ± 0.02 | 2.11 ± 0.02
CC=C=NCN(C)N -> C=NCN=C=CC.N | -0.29 ± 0.02 | 3.25 ± 0.02
C/C=C(\S)C[C@H]1C[C@@H]1C -> CCC(=S)C[C@H]1C[C@@H]1C | -0.05 ± 0.03 | 2.23 ± 0.03
C/C=C(\S)C[C@H]1C[C@@H]1C -> C=C(S)CC.CC1=CC1 | 2.16 ± 0.03 | 3.16 ± 0.03
C/C=C(\S)C[C@H]1C[C@@H]1C -> C=CC(C)C/C(S)=C/C | -0.22 ± 0.03 | 3.46 ± 0.09
C=NC1(C)CONCO1 -> C/N=C(\C)CONC=O | -0.43 ± 0.03 | 2.44 ± 0.03
C=NC1(C)CONCO1 -> C=NC(C)(CO)OC=N | -1.55 ± 0.03 | 2.52 ± 0.09
C=NC1(C)CONCO1 -> C=NOCC(C)(O)N=C | -0.12 ± 0.03 | 2.67 ± 0.03
C=NC1(C)CONCO1 -> C=NC(=C)CONCO | 0.60 ± 0.03 | 3.31 ± 0.03